Lowest calculated barriers found (electronic energies, gas phase; products apart; closed-shell steps only)

product, barrier, reaction energy (kcal/mol)

# COc1ccc(C(=O)CC2CC2)cc1
C=O.O=C(CC1CC1)c1ccccc1	106.5 ± 0.6	14.1 ± 0.6  (loss of formaldehyde)


# N#CC/C=C/CCC(=O)O
N#CCCC1CCC(=O)O1	60.1 ± 0.7	-9.7 ± 0.7
N#CCC1CCCC(=O)O1	69.4 ± 0.7	-5.5 ± 0.7
O=C(O)CC/C=C/C1C=N1	77.7 ± 2.1	42.4 ± 0.7
N#CC/C=C/CC=C=O.O	83.7 ± 0.7	38.4 ± 0.7  (loss of water)


# COC/C=C/S(C)=O
[CH2-][S+](O)/C=C/COC	51.5 ± 0.6	32.1 ± 0.6  ([1,3] hydrogen shift)
C=CCS(C)=O.C=O	52.0 ± 0.6	9.8 ± 0.6  (loss of formaldehyde)
COC/C=[C-]/[S+](C)O	54.0 ± 0.6	39.7 ± 0.6  ([1,3] hydrogen shift)
C=C=CS(C)=O.CO	79.0 ± 0.6	29.1 ± 0.6  (loss of methanol)